Addition: 6 computed examples (gas phase, no zero-point energy; relative to separate molecules; closed-shell steps only; machine-learned potential)

barrier in kcal/mol
N=C=C1COC1.OC#CCC=S | N=C(S/C=C/C#CO)C1COC1 | 27.7 ± 0.9
ClC1=CSC1.NC(N)=C1CC1 | N=C(N)C1(C2(Cl)CSC2)CC1 | 27.0 ± 0.8
NC(F)CS.NSC(F)=C=S | NC(F)CS[S+](N)/C(F)=C\[S-] | 42.9 ± 2.1
CC(C)(N)C#N.ON1CPSC1 | CC(C)(N)C(=N)ON1CPSC1 | 50.4 ± 0.8
COC(O)SC.OCC(=S)C=S | CSC(O)OCS/C(=C/S)CO | 58.7 ± 2.2
O=CC=C=CO.P[C@@H]1C[C@H]1Cl | OC=C=C[C@@H](O)P[C@@H]1C[C@H]1Cl | 40.4 ± 0.8